[R]C1=CC(C2CC2)C1 (ring opening): computed barriers against R (electronic energies, gas phase; lowest routes found; from a machine-learned potential, ±0.4 kcal/mol)

R = carboxy: O=C(O)C1=CC(C2CC2)C1 → C=C(/C=C/C1CC1)C(=O)O

| R | barrier relative to R = H (kcal/mol) | reaction energy (kcal/mol) |
|---|---|---|
| bromo | -0.1 | -9.4 |
| carboxymethyl | 1.4 | -9.5 |
| H | 0.0 | -13.2 |
| propargyl | 1.3 | -10.5 |
| carboxy | -0.9 | -8.6 |
| cyclopropyl | 0.7 | -9.5 |
(R = H: 31.7 kcal/mol)